Substituent effects on [R]CC(=O)ON=CCCO, calculated (gas phase, no zero-point energy; products apart; lowest routes found; machine-learned potential, ±0.03 eV)

R = ethynyl: C#CCC(=O)O/N=C/CCO → C#CCC(=O)O.N#CCCO

barrier, reaction energy (eV)
R = dimethylamino, 1.71, -1.53
R = fluoro, 1.58, -1.54
R = ethyl, 1.60, -1.54
R = ethynyl, 1.60, -1.45
R = isopropenyl, 1.60, -1.54
R = H, 1.74, -1.44